Calculated reaction path (gas phase, no zero-point energy; ±0.02 eV)

C/C=C1\CC1(C)OCO → C/C=C1\CC1(C)O.C=O (loss of formaldehyde)

Reactant (Å):
C 2.3 1.8 -1.2
C 1.5 0.6 -0.9
C 0.5 0.6 0.0
C -0.2 1.4 1.0
C -0.6 -0.1 0.7
C -0.3 -1.1 1.8
O -1.8 -0.3 0.1
C -1.7 -1.1 -1.1
O -1.5 -2.4 -0.8
H 3.4 1.5 -1.1
H 2.1 2.6 -0.6
H 2.2 2.1 -2.2
H 1.6 -0.3 -1.4
H 0.2 1.6 2.0
H -1.0 2.1 0.7
H -0.1 -2.1 1.3
H -1.1 -1.2 2.5
H 0.6 -0.9 2.3
H -2.7 -0.9 -1.6
H -0.9 -0.8 -1.7
H -2.3 -2.7 -0.3

Transition state (Å), 2.15 eV above it:
C 2.2 1.9 -1.1
C 1.4 0.6 -0.8
C 0.5 0.5 0.1
C -0.3 1.2 1.1
C -0.5 -0.3 0.8
C -0.1 -1.3 1.8
O -1.7 -0.6 0.1
C -1.7 -1.2 -1.4
O -2.1 -2.4 -1.1
H 3.3 1.7 -1.0
H 1.9 2.7 -0.5
H 2.1 2.1 -2.2
H 1.7 -0.3 -1.4
H 0.1 1.5 2.0
H -1.1 1.9 0.8
H 0.1 -2.2 1.3
H -0.9 -1.4 2.5
H 0.8 -1.0 2.3
H -2.4 -0.5 -1.9
H -0.7 -1.0 -1.8
H -2.0 -1.7 0.1

Product (Å), at 0.46 eV:
C 2.1 1.5 -1.2
C 1.2 0.3 -0.7
C 0.4 0.4 0.3
C -0.2 1.2 1.4
C -0.6 -0.2 1.2
C -0.1 -1.3 2.2
O -1.9 -0.4 0.7
C -1.6 -0.9 -2.4
O -1.7 -1.9 -1.7
H 3.1 1.2 -1.2
H 1.9 2.4 -0.6
H 1.9 1.7 -2.3
H 1.3 -0.6 -1.3
H 0.5 1.5 2.2
H -0.9 2.0 1.1
H -0.1 -2.3 1.7
H -0.8 -1.3 3.0
H 0.9 -1.0 2.5
H -1.5 -0.9 -3.5
H -1.7 0.1 -1.9
H -1.9 -1.1 0.1

Bond lengths, start to saddle to product (Å; atoms in order): O7-C8 1.40, 1.66, 3.16; O9-H21 0.96, 1.34, 1.96; O7-H21 2.55, 1.16, 0.97


C=C=C(CP)C(C)(O)OC → C=P.CC#CC(C)(O)OC

Reactant (Å):
C 0.7 -1.0 -2.9
C 0.2 -0.5 -1.8
C -0.3 -0.1 -0.6
C -1.7 0.5 -0.5
P -2.7 0.8 -2.0
C 0.6 -0.2 0.6
C -0.0 -1.1 1.7
O 1.8 -0.7 0.4
O 0.6 1.2 1.1
C 1.3 1.4 2.3
H 1.2 -0.3 -3.6
H 0.6 -2.0 -3.2
H -2.3 -0.2 0.2
H -1.6 1.4 0.1
H -1.7 1.4 -2.8
H -2.6 -0.5 -2.6
H 0.7 -1.2 2.5
H -1.0 -0.7 2.1
H -0.2 -2.1 1.2
H 2.2 -0.3 -0.5
H 0.8 1.0 3.1
H 1.5 2.5 2.4
H 2.3 0.9 2.2

Transition state (Å), 1.94 eV above it:
C -0.1 -0.9 -3.1
C 0.4 -0.7 -1.8
C 0.1 -0.3 -0.6
C -1.6 0.6 -0.6
P -2.7 0.6 -2.0
C 0.7 -0.2 0.7
C 0.1 -1.2 1.7
O 2.1 -0.6 0.6
O 0.6 1.1 1.2
C 1.1 1.4 2.5
H 0.4 -0.3 -3.9
H -0.3 -1.9 -3.4
H -2.0 0.0 0.2
H -1.2 1.6 -0.3
H -2.1 1.7 -2.6
H -1.2 -0.4 -3.0
H 0.7 -1.3 2.6
H -0.9 -0.9 1.9
H 0.1 -2.2 1.2
H 2.5 -0.2 -0.1
H 0.4 1.0 3.2
H 1.2 2.4 2.6
H 2.1 0.9 2.6

Product (Å), at 1.01 eV:
C -0.2 -1.0 -3.2
C 0.3 -0.8 -1.8
C 0.7 -0.6 -0.7
C -2.4 0.9 -0.4
P -3.5 1.4 -1.5
C 1.1 -0.4 0.7
C 0.5 -1.3 1.6
O 2.5 -0.6 0.8
O 0.8 1.0 1.0
C 1.1 1.4 2.3
H 0.4 -0.5 -3.9
H -0.2 -2.1 -3.4
H -2.6 0.0 0.2
H -1.4 1.3 -0.3
H -2.8 2.4 -2.1
H -1.2 -0.7 -3.3
H 0.9 -1.2 2.6
H -0.6 -1.2 1.7
H 0.7 -2.4 1.3
H 2.9 -0.1 0.1
H 0.3 1.0 3.0
H 1.0 2.5 2.3
H 2.0 1.1 2.6

Bond lengths, start to saddle to product (Å; atoms in order): C3-C4 1.51, 1.98, 3.44; P5-H16 1.41, 2.07, 3.54; C1-H16 3.29, 1.16, 1.09